Loss of hydrogen sulfide: 12 computed examples (gas phase, no zero-point energy; reactants and products apart; closed-shell steps only)

(reaction energy, barrier; kJ/mol)
C/C=C(\C)NP.CCSC(O)S → C/C=C(\C)N=P.CCSCO.S: 90 ± 4, 285 ± 9
C/C=C(\N)C(N)(S)CCO → C/C=C(\N)C(=N)CCO.S: 39 ± 3, 149 ± 3
C#C/C(C)=C\C(S)NC → C#C/C(C)=C\C=N\C.S: 48 ± 3, 130 ± 3
CC(S)NC(=O)Br → C/C=N/C(=O)Br.S: 109 ± 2, 255 ± 2
O[SiH2]CCC(S)CF → O[SiH2]CC/C=C\F.S: 93 ± 2, 319 ± 3
COC(=C=N)NC(C)S → C/C=N/C(=C=N)OC.S: 52 ± 3, 186 ± 3
CCC(C)(S)C(C)(C)O → C=C(CC)C(C)(C)O.S: 86 ± 3, 286 ± 3
N/C(=C\O[SiH3])C(N)S → N=C/C(N)=C/O[SiH3].S: 45 ± 2, 129 ± 2
C=NC=C=C(S)CS → C=NC#CC(=C)S.S: 95 ± 2, 253 ± 2
C=CC#CC(N)S → C=CC#CC=N.S: 58 ± 2, 173 ± 2
CC(C)C(/C=N/S)CO → CC(C)C(C#N)CO.S: -36 ± 3, 253 ± 9
N#CC(=O)C(Cl)CS → C=C(Cl)C(=O)C#N.S: 80 ± 2, 263 ± 2